Loss of hydrogen, calculated (gas phase, no zero-point energy; reactants and products apart; closed-shell steps only; machine-learned potential)

reaction energy in eV
- C/C(=N/O)O[SiH2]C(C)C → CC1=NO[SiH](C(C)C)O1.[H][H]: -0.49 ± 0.03
- CC(O)/C(O)=C\N → C/C(O)=C(/O)C=N.[H][H]: 0.72 ± 0.02
- OC[C@H]1O[C@@H]1OC(F)(F)F → O=C[C@H]1O[C@@H]1OC(F)(F)F.[H][H]: 1.21 ± 0.03
- CC(C)(Cl)CNCS → CC(C)(Cl)/C=N/CS.[H][H]: 1.32 ± 0.02
- COC(C)C1=NCCNC1=O → CO[C@H](C)[C@@]12N=CCN1C2=O.[H][H]: 2.85 ± 0.03
- C/C=C(/C)[SiH](N)Br → C=CC(=C)[SiH](N)Br.[H][H]: 1.54 ± 0.02
- CC[SiH]1OCNCO1 → CC=[Si]1OCNCO1.[H][H]: 2.77 ± 0.02
- CC(O)([SiH3])Cl → CC1(Cl)O[SiH2]1.[H][H]: 1.03 ± 0.02
- CC(C)(F)CCS → CC(C)(F)CC=S.[H][H]: 1.49 ± 0.02
- CC(N)C(=O)CN(C)O → C=[N+]([O-])CC(=O)C(C)N.[H][H]: 1.46 ± 0.03
- CNC[C@](C)(N)[C@@](C)(N)SN → C=[NH+][CH-][C@](C)(N)[C@@](C)(N)SN.[H][H]: 2.62 ± 0.03
- BC1(C)CN1.CCC(F)S → CC1(BF)CN1.CCC=S.[H][H]: -0.77 ± 0.03